Calculated reactions, lowest barriers found (gas phase, electronic energies; products apart; from a machine-learned potential, ±0.6 kcal/mol)

COC(N)(C=O)CS
* CO[C@]1(N)CS[C@@H]1O, barrier 46 kcal/mol, energy change 2 kcal/mol
* C=O.N/C(=C\O)CS, barrier 53 kcal/mol, energy change 16 kcal/mol  (loss of formaldehyde)
* CO.N=C(C=O)CS, barrier 55 kcal/mol, energy change 13 kcal/mol  (loss of methanol)
* CO[C@]1(CS)N[C@H]1O, barrier 62 kcal/mol, energy change 19 kcal/mol

* * *

N=C=C=CB1NC1(O)Br
* N=C=C=C[B-]1(Br)NC1=[OH+], barrier 13 kcal/mol, energy change -22 kcal/mol  ([1,2] shift of a group)
* N=C=C=CB(N)C(=O)Br, barrier 20 kcal/mol, energy change -50 kcal/mol
* N=C=C=CB(O)C(=N)Br, barrier 36 kcal/mol, energy change -45 kcal/mol
* N#C/C=C/B1NC1(O)Br, barrier 70 kcal/mol, energy change -39 kcal/mol